Computed reactions and barriers (electronic energies, gas phase; relative to the pair in contact; ±1.9 kJ/mol)

O=C[CH:1]1O[CH2:2]1.[Br-:3] → [O-]/C=[CH:1]\O[CH2:2][Br:3] (two become one): broken C1-C2; formed C2-Br3; Ea = 193 kJ/mol, energy change +93 kJ/mol